Calculated reactions (gas phase, electronic energies; ±0.7 kcal/mol)

reaction, barrier (kcal/mol)
C=CC(CO)OC(=O)CBr>>O=C(CBr)OC/C=C\CO  42
C=CC(CO)OC(=O)CBr>>O=C(CBr)OC/C=C/CO  43
C=CC(CO)OC(=O)CBr>>C/C=C\OC(=O)CBr.C=O  48
C=CC(CO)OC(=O)CBr>>C=C/C=C\O.O=C(O)CBr  51
C=CC(CO)OC(=O)CBr>>O=C(CBr)O[C@H]1C[C@H]1CO  62
C=CC(CO)OC(=O)CBr>>C[C@H]1OC[C@@H]1OC(=O)CBr  71
C=CC(CO)OC(=O)CBr>>O=C(CBr)OC1CCOC1  72
C=CC(CO)OC(=O)CBr>>OCC1=CCC(O)(CBr)O1  77
C=CC(CO)OC(=O)CBr>>C=CC1COC(=O)O1.CBr  85
C=CC(CO)OC(=O)CBr>>C[C@H]1[C@@H](Br)C(=O)O[C@H]1CO  90